Computed reactant, transition state and product (electronic energies, gas phase; ±0.6 kcal/mol)

CC(=N)C(N)OC=O → CC(=N)C=N.O=CO (loss of formic acid)

Reactant (Å):
C -2.04 -0.30 -0.13
C -0.81 0.37 -0.65
N -0.76 1.41 -1.37
C 0.51 -0.25 -0.23
N 1.58 0.18 -1.01
O 0.58 0.13 1.21
C 1.52 -0.52 1.90
O 2.27 -1.35 1.46
H -1.99 -0.39 0.95
H -2.12 -1.31 -0.54
H -2.93 0.27 -0.40
H -1.70 1.76 -1.57
H 0.45 -1.34 -0.23
H 1.55 1.17 -1.19
H 2.47 -0.14 -0.67
H 1.52 -0.18 2.94

Transition state (Å), 20.7 kcal/mol above it:
C -2.11 -0.17 -0.34
C -0.84 0.35 -0.92
N -0.66 1.38 -1.65
C 0.39 -0.40 -0.55
N 1.56 0.08 -0.77
O 0.41 -0.25 1.79
C 1.60 -0.48 2.11
O 2.56 -0.79 1.34
H -2.01 -0.23 0.75
H -2.31 -1.18 -0.71
H -2.95 0.47 -0.60
H -1.54 1.85 -1.83
H 0.32 -1.39 -0.13
H 1.60 1.02 -1.15
H 2.27 -0.34 -0.06
H 1.85 -0.41 3.18

Product (Å), at 2.9 kcal/mol:
C -2.46 0.31 -0.61
C -1.07 0.75 -0.98
N -0.75 1.57 -1.90
C 0.04 0.15 -0.18
N 1.27 0.43 -0.37
O 1.13 -1.72 2.12
C 2.34 -1.61 2.10
O 3.04 -0.86 1.28
H -2.67 0.56 0.43
H -2.55 -0.77 -0.70
H -3.20 0.78 -1.25
H -1.57 1.92 -2.38
H -0.20 -0.55 0.62
H 1.35 1.10 -1.14
H 2.43 -0.37 0.66
H 2.99 -2.15 2.79

Changing bonds at start, saddle and product (Å; atoms numbered as listed): C4–O6 1.49, 2.35, 3.15; N5–H15 1.01, 1.09, 1.75; O8–H15 2.45, 1.50, 1.00


C=C[C@@]1(C)N[C@](Cl)(C=C)C1=O → C=CC1=NC(C)(C=C)C1=O.Cl (loss of hydrogen chloride)

Reactant (Å):
C 1.40 2.22 -1.29
C 0.36 2.08 -0.47
C -0.40 0.80 -0.23
C -1.90 1.05 -0.22
N -0.02 -0.39 -1.03
C 0.65 -1.07 0.06
Cl 2.47 -0.98 -0.02
C 0.26 -2.49 0.27
C -0.15 -2.97 1.45
C 0.12 0.03 1.00
O 0.10 0.20 2.17
H 1.87 3.19 -1.40
H 1.82 1.40 -1.85
H -0.01 2.93 0.09
H -2.43 0.12 -0.01
H -2.16 1.78 0.55
H -2.23 1.43 -1.19
H 0.54 -0.22 -1.86
H 0.32 -3.12 -0.60
H -0.44 -4.00 1.55
H -0.21 -2.33 2.32

Transition state (Å), 22.4 kcal/mol above it:
C 1.53 2.07 -0.92
C 0.31 2.12 -0.39
C -0.57 0.93 -0.17
C -2.05 1.24 -0.30
N -0.17 -0.30 -0.92
C 0.14 -1.08 0.08
Cl 2.62 -1.21 -1.10
C 0.37 -2.48 0.22
C 0.30 -3.02 1.45
C -0.23 0.04 1.07
O -0.27 0.17 2.24
H 2.09 2.98 -1.04
H 2.00 1.13 -1.21
H -0.12 3.06 -0.06
H -2.66 0.36 -0.13
H -2.31 2.00 0.43
H -2.26 1.64 -1.29
H 0.10 -0.44 -1.89
H 0.58 -3.06 -0.67
H 0.44 -4.08 1.59
H 0.13 -2.40 2.32

Product (Å), at 0.0 kcal/mol:
C 1.56 2.04 -0.68
C 0.37 2.06 -0.08
C -0.58 0.91 -0.06
C -1.98 1.28 -0.52
N -0.04 -0.32 -0.74
C 0.03 -1.03 0.35
Cl 1.34 -1.25 -3.39
C 0.49 -2.39 0.53
C 0.48 -2.94 1.75
C -0.52 0.05 1.24
O -0.82 0.19 2.39
H 2.20 2.91 -0.66
H 1.92 1.16 -1.20
H 0.02 2.95 0.43
H -2.65 0.42 -0.44
H -2.36 2.09 0.10
H -1.95 1.61 -1.55
H 0.68 -0.81 -2.34
H 0.83 -2.92 -0.34
H 0.82 -3.95 1.91
H 0.13 -2.38 2.61

Bond lengths, start to saddle to product (Å; atoms in order): N5–H18 1.01, 1.01, 1.83; C6–Cl7 1.82, 2.75, 3.96; Cl7–H18 2.77, 2.75, 1.31


C=CSNC(N)S → C=CSNC([NH3+])[S-] ([1,3] hydrogen shift)

Reactant (Å):
C 1.04 -2.09 -0.25
C -0.18 -2.09 -0.80
S -1.52 -1.03 -0.40
N -0.88 0.06 0.70
C 0.02 1.07 0.16
N -0.77 2.19 -0.31
S 1.18 1.63 1.44
H 1.77 -2.82 -0.57
H 1.32 -1.39 0.52
H -0.45 -2.81 -1.57
H -0.51 -0.38 1.54
H 0.67 0.64 -0.61
H -1.49 1.83 -0.93
H -0.20 2.83 -0.84
H 0.25 2.30 2.13

Transition state (Å), 26.8 kcal/mol above it:
C 1.16 -2.09 -0.28
C -0.02 -2.15 -0.89
S -1.42 -1.14 -0.58
N -0.90 -0.06 0.59
C 0.05 0.96 0.21
N -0.68 2.27 0.08
S 1.15 1.44 1.56
H 1.95 -2.77 -0.56
H 1.37 -1.38 0.51
H -0.22 -2.87 -1.68
H -0.67 -0.47 1.49
H 0.55 0.70 -0.72
H -1.69 2.14 0.02
H -0.35 2.83 -0.70
H -0.03 2.54 1.17

Product (Å), at 13.1 kcal/mol:
C 1.06 -2.11 -0.32
C -0.17 -2.09 -0.83
S -1.47 -1.02 -0.33
N -0.76 -0.00 0.81
C 0.23 0.94 0.34
N -0.61 2.20 -0.02
S 1.39 1.42 1.56
H 1.78 -2.82 -0.70
H 1.39 -1.44 0.46
H -0.48 -2.76 -1.61
H -0.46 -0.44 1.67
H 0.65 0.63 -0.62
H -1.38 1.99 -0.65
H 0.02 2.90 -0.42
H -0.94 2.55 0.88

Bond lengths, start to saddle to product (Å; atoms in order): S7–H15 1.34, 1.66, 2.68; N6–H15 2.65, 1.30, 1.02